Isomers, calculated energies in kJ/mol (gas phase, electronic energies; best shapes found; from a machine-learned potential, ±4 kJ/mol)

C=C(F)CC([O-])Cc1ccccc1 < C=C(F)CC(O)[CH-]c1ccccc1 < C=C(F)[CH-]C(O)Cc1ccccc1 < [CH-]=C(F)CC(O)Cc1ccccc1 < C=C(F)CC(O)Cc1c[c-]ccc1
0, 30, 33, 59, 126